Lowest calculated barriers found (gas phase, no zero-point energy; reactants and products apart; closed-shell steps only; from a machine-learned potential)

Reactions of B[C@H]1C[C@@H]1CC(=O)O
* [OH+]=C1CC2C[BH-](C2)O1, barrier 183 ± 2 kJ/mol; reaction energy -59 ± 2 kJ/mol
* B[C@H]1C[C@@H]1C.O=C=O, barrier 324 ± 2 kJ/mol; reaction energy -24 ± 2 kJ/mol
Reactions of OP1C=C2CCCCC2C1
* C=C1CCCCC1CP=O, barrier 275 ± 3 kJ/mol; reaction energy 81 ± 3 kJ/mol
* CC1CCCC/C1=C/P=O, barrier 287 ± 3 kJ/mol; reaction energy 65 ± 3 kJ/mol
* C1CC[C@H]2[C@@H](C1)CP1O[C@H]21, barrier 309 ± 3 kJ/mol; reaction energy 65 ± 3 kJ/mol
* C1CC[C@H]2[C@H](C1)CP1O[C@H]21, barrier 315 ± 3 kJ/mol; reaction energy 80 ± 3 kJ/mol
* C1=PCC2CCCC=C12.O, barrier 368 ± 3 kJ/mol; reaction energy 122 ± 3 kJ/mol
Reactions of COC1=COCSC1[SiH3]
* C=S.CO/C(C=O)=C\[SiH3], barrier 152 ± 3 kJ/mol; reaction energy 109 ± 3 kJ/mol
* C=[S+][C-]([SiH3])/C(=C\O)OC, barrier 279 ± 3 kJ/mol; reaction energy 140 ± 3 kJ/mol
Reactions of CN1CCCN=C1CCl
* CN1CCCN/C1=C/Cl, barrier 230 ± 3 kJ/mol; reaction energy 64 ± 3 kJ/mol
* C=C.C=N/C(CCl)=N/C, barrier 252 ± 3 kJ/mol; reaction energy 191 ± 3 kJ/mol
* C.ClCC1=NCCC=N1, barrier 346 ± 3 kJ/mol; reaction energy 53 ± 3 kJ/mol
* C=CCN/C(CCl)=N/C, barrier 358 ± 3 kJ/mol; reaction energy 73 ± 3 kJ/mol
Reactions of CN=C=C(C)/C(F)=N\C
* C=N/C(F)=C(C)\C=N/C, barrier 129 ± 3 kJ/mol; reaction energy 5 ± 3 kJ/mol
* C=N/C(F)=C(/C)[C]NC, barrier 187 ± 3 kJ/mol; reaction energy 116 ± 3 kJ/mol
Reactions of C=CC(C)C=C.CC#CC[SiH3]
* C=C=C(C[SiH3])CCC(C)C=C, barrier 157 ± 3 kJ/mol; reaction energy -94 ± 3 kJ/mol
* C=C[C@H](C)[C@H](C)C(C)=C=C[SiH3], barrier 160 ± 3 kJ/mol; reaction energy -110 ± 3 kJ/mol
* C=C[C@H](C)[C@@H](C)[C@H]([SiH3])C#CC, barrier 328 ± 3 kJ/mol; reaction energy -98 ± 3 kJ/mol
Reactions of CC1CCCC1(N)N
* CC1CCCC1=N.N, barrier 239 ± 2 kJ/mol; reaction energy 39 ± 2 kJ/mol
* CC1CCC=C1N.N, barrier 306 ± 2 kJ/mol; reaction energy 50 ± 2 kJ/mol
* CCCC(C)C(=N)N, barrier 336 ± 2 kJ/mol; reaction energy 0 ± 2 kJ/mol
* CCCCCC(=N)N, barrier 351 ± 2 kJ/mol; reaction energy 7 ± 2 kJ/mol
* C=CCC(C)[C]N.N, barrier 426 ± 2 kJ/mol; reaction energy 274 ± 2 kJ/mol
Reactions of CC(F)(C=O)PN
* C/C(F)=C\O.N=P, barrier 167 ± 2 kJ/mol; reaction energy 178 ± 2 kJ/mol
* C/C(F)=C\OPN, barrier 217 ± 2 kJ/mol; reaction energy -17 ± 2 kJ/mol
* C=C(C=O)PN.F, barrier 227 ± 2 kJ/mol; reaction energy 41 ± 2 kJ/mol
* C/C(C=O)=P\N.F, barrier 235 ± 2 kJ/mol; reaction energy -3 ± 2 kJ/mol
* C/C(C=O)=P/N.F, barrier 237 ± 2 kJ/mol; reaction energy 13 ± 2 kJ/mol
* CC(=C=O)PN.F, barrier 280 ± 2 kJ/mol; reaction energy 27 ± 2 kJ/mol
Reactions of C1=C(N2CN2)C1.O=C1CNC1F
* O[C@]1([C@@H]2C=C2N2CN2)CN[C@@H]1F, barrier 87 ± 4 kJ/mol; reaction energy -88 ± 4 kJ/mol
* O[C@]1(C2(N3CN3)C=C2)CN[C@@H]1F, barrier 115 ± 4 kJ/mol; reaction energy -99 ± 4 kJ/mol
* F[C@H]1NC[C@@H]1OC1(N2CN2)C=C1, barrier 140 ± 4 kJ/mol; reaction energy -61 ± 4 kJ/mol
Reactions of NC(=S)C1C=C1
* N=C(S)C1C=C1, barrier 164 ± 2 kJ/mol; reaction energy 50 ± 2 kJ/mol
* NC(S)=C1C=C1, barrier 288 ± 2 kJ/mol; reaction energy 111 ± 2 kJ/mol
Reactions of CC(C)(S)C#CC(O)F
* CC(C)(S)C#CC=O.F, barrier 188 ± 3 kJ/mol; reaction energy 37 ± 3 kJ/mol
* CC(C)=C=C(S)C(O)F, barrier 223 ± 3 kJ/mol; reaction energy -30 ± 3 kJ/mol
* C#CC(C)(C)S.O=CF, barrier 305 ± 3 kJ/mol; reaction energy 27 ± 3 kJ/mol
* C#CC(O)F.CC(C)=S, barrier 357 ± 3 kJ/mol; reaction energy 90 ± 3 kJ/mol
Reactions of C=C(O)C#CCC=O
* C=C(O)c1ccco1, barrier 217 ± 1 kJ/mol; reaction energy -146 ± 1 kJ/mol
* C=C(O)C1=C=CCO1, barrier 238 ± 1 kJ/mol; reaction energy 110 ± 1 kJ/mol
* CC(=O)C#CCC=O, barrier 250 ± 1 kJ/mol; reaction energy -41 ± 1 kJ/mol
* C=C(O)C#C/C=C/O, barrier 268 ± 1 kJ/mol; reaction energy 15 ± 1 kJ/mol
* C=C1O/C1=C/CC=O, barrier 307 ± 1 kJ/mol; reaction energy 77 ± 1 kJ/mol
* O=CCC1=CC(=O)C1, barrier 357 ± 9 kJ/mol; reaction energy -81 ± 1 kJ/mol